Calculated reactions, lowest barriers found (gas phase, electronic energies; relative to the pair in contact; products in contact; ±0.6 kcal/mol)

reactant: C=C/C=C/c1ccc(F)cc1.C[O-]
product: C=C/C=C/c1c[c-]c(F)cc1.CO
barrier: 2 kcal/mol
reaction energy: -1 kcal/mol

reactant: C=C/C=C/c1ccc(F)cc1.C[O-]
product: C=C/C=[C-]/c1ccc(F)cc1.CO
barrier: 3 kcal/mol
reaction energy: 1 kcal/mol

reactant: C=C/C=C/c1ccc(F)cc1.C[O-]
product: C=C/C=C/C1=C[CH-]C(F)=CC1OC
barrier: 5 kcal/mol
reaction energy: -5 kcal/mol

reactant: C=C/C=C/c1ccc(F)cc1.C[O-]
product: C=C/C=C/c1[c-]cc(F)cc1.CO
barrier: 6 kcal/mol
reaction energy: 6 kcal/mol

reactant: C=C/C=C/c1ccc(F)cc1.C[O-]
product: C=[C-]/C=C/c1ccc(F)cc1.CO
barrier: 8 kcal/mol
reaction energy: 8 kcal/mol

reactant: C#C/C=C\C=C.C[O-]
product: CO.[CH-]=C=C=CC=C
barrier: 1 kcal/mol
reaction energy: -2 kcal/mol

reactant: C#C/C=C\C=C.C[O-]
product: C#C/C=[C-]\C=C.CO
barrier: 1 kcal/mol
reaction energy: 1 kcal/mol

reactant: C=C/C=C/C(C)C.C[O-]
product: C=C[CH-]C(OC)C(C)C
barrier: 0 kcal/mol
reaction energy: -6 kcal/mol

reactant: C=C/C=C/C(C)C.C[O-]
product: C=[C-]/C=C/C(C)C.CO
barrier: 8 kcal/mol
reaction energy: 7 kcal/mol

reactant: C=C/C=C/C(C)C.C[O-]
product: C=CC(C[O-])CC(C)C
barrier: 19 kcal/mol
reaction energy: -21 kcal/mol

reactant: C=C/C=C/P(C)C.C[O-]
product: C=C/C=[C-]/P(C)C.CO
barrier: 5 kcal/mol
reaction energy: 3 kcal/mol